Computed barriers and reaction energies (gas phase, no zero-point energy; relative to separate molecules; closed-shell steps only; ±0.8 kcal/mol)

C(/C=[CH:1]/c1ccncc1)=[O:2].[ClH:3] → C(=C/[OH:2])/[CH:1](c1ccncc1)[Cl:3] (addition): broken Cl3–H4; formed C1–Cl3, O2–H4; activation energy 12.0 kcal/mol, ΔE -4.5 kcal/mol

C(/C=[CH:1]/c1ccncc1)=[O:2].[ClH:3] → C(=C\[OH:2])/[CH:1](c1ccncc1)[Cl:3] (addition): broken Cl3–H4; formed C1–Cl3, O2–H4; activation energy 36.6 kcal/mol, ΔE -4.0 kcal/mol

O=C/[CH:1]=C/c1ccnc[cH:2]1.[ClH:3] → O=C[CH:1](/C=C1/C=CN=C[CH2:2]1)[Cl:3] (addition): broken Cl3–H4; formed C1–Cl3, C2–H4; activation energy 42.7 kcal/mol, ΔE 17.8 kcal/mol

O=C/[CH:1]=C/c1ccnc[cH:2]1.[ClH:3] → O=C[CH2:1]/C=C1/C=CN=C[CH:2]1[Cl:3] (addition): broken Cl3–H4; formed C1–H4, C2–Cl3; activation energy 44.1 kcal/mol, ΔE 17.3 kcal/mol

O=C/[CH:2]=[CH:1]/c1ccncc1.[ClH:3] → O=C[CH:2]([CH2:1]c1ccncc1)[Cl:3] (addition): broken Cl3–H4; formed C1–H4, C2–Cl3; activation energy 48.0 kcal/mol, ΔE -11.6 kcal/mol

O=C/C=C/[c:1]1ccnc[cH:2]1.[ClH:3] → O=C/C=C/[C@H:1]1C=CN=C[C@@H:2]1[Cl:3] (addition): broken Cl3–H4; formed C1–H4, C2–Cl3; activation energy 63.9 kcal/mol, ΔE 20.1 kcal/mol


N[C@H]1CCC[SiH2][O:3][C@H:2]1[CH3:1] → NC(CCC[SiH2][OH:3])[CH:2]=[CH2:1] (rearrangement): broken C1–H4, C2–O3; formed O3–H4; activation energy 67.6 kcal/mol, ΔE 10.0 kcal/mol

C[C@@H:1]1[O:2][SiH2]CCC[C@@H:3]1N → C[CH2:1][C:3]1(N)CCC[SiH2][O:2]1 (rearrangement): broken C1–O2, C3–H4; formed C1–H4, O2–C3; activation energy 72.0 kcal/mol, ΔE -7.9 kcal/mol

C[C@@H]1O[SiH2]CC[CH2:1][C@@H:2]1[NH2:3] → CC(O[SiH2]CC[CH3:1])[CH:2]=[NH:3] (rearrangement): broken C1–C2, N3–H4; formed C1–H4; activation energy 103.2 kcal/mol, ΔE 14.3 kcal/mol

C[C@@H:1]1O[SiH2]CCC[C@@H:2]1[NH2:3] → C[CH2:1]O[SiH2]CCC[CH:2]=[NH:3] (rearrangement): broken C1–C2, N3–H4; formed C1–H4; activation energy 103.7 kcal/mol, ΔE 16.5 kcal/mol